Substituent effects on [R]CP(=O)(O)O (loss of methylamine), computed (gas phase, electronic energies; products apart; closed-shell steps only; lowest routes found; from a machine-learned potential, ±0.5 kcal/mol)

R = amino: NCP(=O)(O)O → CN.O=P(=O)O

| R | barrier relative to R = H (kcal/mol) | reaction energy (kcal/mol) |
|---|---|---|
| amino | 0.3 | 42.6 |
| H | 0.0 | 41.2 |
| hydroxymethyl | 0.8 | 44.3 |
| chloro | -0.2 | 38.0 |
| difluoromethyl | 0.5 | 39.1 |
| ethynyl | -1.1 | 39.2 |
| dimethylphosphino | -1.0 | 43.4 |
| fluoromethyl | -0.8 | 41.1 |
| methyl | -1.5 | 42.3 |
| dimethylamino | 0.6 | 41.7 |
| allyl | 0.4 | 42.9 |
| vinyl | -29.3 | 41.8 |
| isopropyl | -1.0 | 42.0 |
(R = H: 68.9 kcal/mol)